[R]C1=CC(=O)OC1=O with dimethylborane (addition): computed barriers against R (gas phase, electronic energies; relative to separate molecules; closed-shell steps only; lowest routes found; ±0.9 kcal/mol)

R = chloromethyl: CBC.O=C1C=C(CCl)C(=O)O1 → CB(C)OC1=C(CCl)CC(=O)O1

| R | barrier (kcal/mol) | reaction energy (kcal/mol) |
|---|---|---|
| carboxy | 48.1 | -50.6 |
| ethynyl | 51.9 | -45.2 |
| chloromethyl | 54.4 | -43.5 |
| hydroxymethyl | 55.2 | -40.9 |
| methoxymethyl | 56.1 | -41.1 |
| methoxy | 57.4 | -33.7 |
| amino | 60.3 | -30.7 |